Computed reactions, easiest found (gas phase, no zero-point energy; reactants and products apart; closed-shell steps only)

Start: C#CC1=C(OC)CC(C)=C1
  C#CC1=CC(C)=CC1OC   Ea = 36.4 ± 0.4 kcal/mol, reaction energy +7.4 ± 0.4 kcal/mol
  C#CC1=CC(=C)CC1OC   Ea = 74.7 ± 0.4 kcal/mol, reaction energy +5.3 ± 0.4 kcal/mol
  C#CC1=C(OC)C[C@H]2C[C@@H]12   Ea = 77.7 ± 2.1 kcal/mol, reaction energy +13.7 ± 0.4 kcal/mol
  C#CC1=C(OC)CC(=C)C1   Ea = 93.3 ± 0.4 kcal/mol, reaction energy +7.0 ± 0.4 kcal/mol

* * *

Start: CCOC(=N)N.COC(C)N=S
  CCOC(N)(N)S/N=C(\C)OC   Ea = 12.2 ± 2.2 kcal/mol, reaction energy -35.1 ± 2.2 kcal/mol
  CCOC(=N)N/[SH]=N/C(C)OC   Ea = 56.1 ± 2.2 kcal/mol, reaction energy +2.9 ± 2.2 kcal/mol
  CCOC(N)(N)COC(C)N=S   Ea = 64.3 ± 2.2 kcal/mol, reaction energy -7.1 ± 2.2 kcal/mol

* * *

Start: FC/C=C(/c1cccs1)C1CC1
  C=C/C=C(\CCF)c1cccs1   Ea = 57.5 ± 2.2 kcal/mol, reaction energy -11.7 ± 0.8 kcal/mol
  C=CC(=C1CC1)c1cccs1.F   Ea = 57.9 ± 0.8 kcal/mol, reaction energy +18.4 ± 0.8 kcal/mol
  CC/C=C(/C=C/F)c1cccs1   Ea = 62.5 ± 0.8 kcal/mol, reaction energy -9.7 ± 0.8 kcal/mol
  F/C=C/C(=C1\CC=CS1)C1CC1   Ea = 73.8 ± 0.8 kcal/mol, reaction energy +15.7 ± 0.8 kcal/mol

* * *

Start: CO/C=C(/c1ccco1)C1CC1
  CO[C@H]1C(C2CC2)=C2C=C[C@@H]1O2   Ea = 82.0 ± 0.5 kcal/mol, reaction energy +71.5 ± 0.5 kcal/mol

* * *

Start: CS(=O)(=O)/C(=C/CCl)C1CC1
  C=CC(=C1CC1)S(C)(=O)=O.Cl   Ea = 54.5 ± 0.8 kcal/mol, reaction energy +25.0 ± 0.8 kcal/mol
  C.O=S(=O)=C(/C=C/Cl)C1CC1   Ea = 97.6 ± 0.8 kcal/mol, reaction energy +33.1 ± 0.8 kcal/mol

* * *

Start: C=C(c1ccc(F)cc1)C1CC1
  C=CCC(=C)c1ccc(F)cc1   Ea = 62.2 ± 0.8 kcal/mol, reaction energy -5.3 ± 0.8 kcal/mol
  C=C/C=C(\C)c1ccc(F)cc1   Ea = 64.8 ± 2.2 kcal/mol, reaction energy -11.3 ± 0.8 kcal/mol

* * *

Start: NC(=O)/C(=C/S)C1CC1
  N=C(O)/C(=C/S)C1CC1   Ea = 44.8 ± 0.6 kcal/mol, reaction energy +11.2 ± 0.6 kcal/mol
  C=C/C=C(\CS)C(N)=O   Ea = 57.9 ± 2.1 kcal/mol, reaction energy -6.5 ± 0.6 kcal/mol
  O=C1NC1(CS)C1CC1   Ea = 67.2 ± 0.6 kcal/mol, reaction energy +34.1 ± 0.6 kcal/mol
  N.O=C=C(C=S)C1CC1   Ea = 70.4 ± 0.7 kcal/mol, reaction energy +32.3 ± 0.6 kcal/mol
  N=C=O.S/C=C\C1CC1   Ea = 74.3 ± 0.7 kcal/mol, reaction energy +19.7 ± 0.6 kcal/mol

* * *

Start: NC(=O)/C(=C/c1ccc(Cl)cc1)C1CC1
  N=C(O)/C(=C/c1ccc(Cl)cc1)C1CC1   Ea = 44.8 ± 1.1 kcal/mol, reaction energy +11.0 ± 1.1 kcal/mol

* * *

Start: O=C(O)/C=C(/C1CC1)C1CO1
  CC(=O)/C(=C\C(=O)O)C1CC1   Ea = 60.7 ± 2.1 kcal/mol, reaction energy -25.9 ± 0.4 kcal/mol
  O=C1C=C(C2CC2)C(O)CO1   Ea = 60.8 ± 0.5 kcal/mol, reaction energy -18.9 ± 0.5 kcal/mol
  O.O=C=C/C(=C1/CO1)C1CC1   Ea = 74.4 ± 0.4 kcal/mol, reaction energy +43.9 ± 0.5 kcal/mol

* * *

Start: CC(=O)/C(=C\c1ccc(C)cc1)C1CC1
  C=C(C)/C(=C/c1ccc(C)cc1)C(C)=O   Ea = 73.0 ± 2.1 kcal/mol, reaction energy -10.8 ± 0.6 kcal/mol

* * *

Start: C=C(OC)C1CC1
  C=C/C=C(\C)OC   Ea = 63.1 ± 2.0 kcal/mol, reaction energy -10.7 ± 0.3 kcal/mol
  C=C(/C=C/C)OC   Ea = 64.2 ± 2.0 kcal/mol, reaction energy -10.8 ± 0.3 kcal/mol
  C=C=CCCOC   Ea = 75.8 ± 2.0 kcal/mol, reaction energy +11.3 ± 0.3 kcal/mol
  C#CC1CC1.CO   Ea = 81.3 ± 0.3 kcal/mol, reaction energy +34.2 ± 0.3 kcal/mol

* * *

Start: CS/C=C\C1CC1
  C=C/C=C\CSC   Ea = 54.0 ± 0.5 kcal/mol, reaction energy -9.6 ± 0.5 kcal/mol
  C.S=CC=C1CC1   Ea = 72.4 ± 0.5 kcal/mol, reaction energy +22.4 ± 0.5 kcal/mol